Calculated reactions (gas phase, no zero-point energy; reactants and products apart; closed-shell steps only)

reactant: C=C[CH:4]=[CH2:3].CS[CH2:1]N=[C:2]=O
product: C=C[CH2:4][CH2:3][C:2](=O)/N=[CH:1]\SC
bonds: broken C1-H5; formed C2-C3, H5-C4
barrier: 149 ± 3 kJ/mol
reaction energy: -59 ± 3 kJ/mol

reactant: C=C[CH:3]=[CH2:4].CS[CH2:1]N=[C:2]=O
product: C=C[CH:3]([C:2](=O)/N=[CH:1]\SC)[CH3:4]
bonds: broken C1-H5; formed C2-C3, H5-C4
barrier: 161 ± 3 kJ/mol
reaction energy: -63 ± 3 kJ/mol

reactant: C=[CH:4]C=[CH2:3].CSC[N:1]=[C:2]=O
product: C=[C:4]=C[CH2:3][C:2](=O)[NH:1]CSC
bonds: broken C4-H5; formed N1-H5, C2-C3
barrier: 225 ± 3 kJ/mol
reaction energy: -29 ± 3 kJ/mol

reactant: C[CH:3]([S:2]C=[CH2:1])[CH2:4]CF
product: C([CH3:1])=[S:2].C/[CH:3]=[CH:4]\CF
bonds: broken S2-C3, C4-H5; formed C1-H5
barrier: 202 ± 2 kJ/mol
reaction energy: 95 ± 2 kJ/mol

reactant: FCC[CH:3]([S:2]C=[CH2:1])[CH3:4]
product: C([CH3:1])=[S:2].FCC[CH:3]=[CH2:4]
bonds: broken S2-C3, C4-H5; formed C1-H5
barrier: 203 ± 2 kJ/mol
reaction energy: 94 ± 2 kJ/mol

reactant: C=CSC(C)[CH2:1][CH2:2][F:3]
product: C=CSC(C)[CH:1]=[CH2:2].[FH:3]
bonds: broken C1-H4, C2-F3; formed F3-H4
barrier: 261 ± 2 kJ/mol
reaction energy: 53 ± 2 kJ/mol

reactant: C=C[S:1][CH:2](CCF)[CH3:3]
product: C=C[SH:1].FCC[CH:2]=[CH2:3]
bonds: broken S1-C2, C3-H4; formed S1-H4
barrier: 300 ± 9 kJ/mol
reaction energy: 106 ± 2 kJ/mol

reactant: C=C[S:1][CH:2](CCF)[CH3:3]
product: C=C[S:1][CH2:3][CH2:2]CCF
bonds: broken S1-C2, C3-H4; formed S1-C3, C2-H4
barrier: 395 ± 2 kJ/mol
reaction energy: 8 ± 2 kJ/mol

reactant: C=C[S:1][CH:2](C)[CH2:3][CH2:4]F
product: C=C[S:1][CH2:3][CH:2](C)[CH2:4]F
bonds: broken S1-C2, C3-C4; formed S1-C3, C2-C4
barrier: 412 ± 3 kJ/mol
reaction energy: 3 ± 2 kJ/mol

reactant: O=C[C:1]1([OH:2])NOCC[P:3]1[SH:4]
product: O=C[C:1]1([SH:4])NOCC[P:3]1[OH:2]
bonds: broken C1-O2, P3-S4; formed C1-S4, O2-P3
barrier: 166 ± 3 kJ/mol
reaction energy: -20 ± 3 kJ/mol

reactant: O=C[C:1]1([OH:2])P(S)CCO[NH:3]1
product: O=C[C:1](P(S)CCO[NH2:3])=[O:2]
bonds: broken C1-N3, O2-H4; formed N3-H4
barrier: 193 ± 3 kJ/mol
reaction energy: 50 ± 3 kJ/mol

reactant: SP1CCO[NH:4]C1([CH:2]=[O:1])[OH:3]
product: SP1CCO[N:4]2[C@]1([OH:3])[C@@H:2]2[OH:1]
bonds: broken O3-H5, N4-H6; formed O1-H5, C2-N4, O3-H6
barrier: 272 ± 3 kJ/mol
reaction energy: 94 ± 3 kJ/mol

reactant: O=CC1(O)N[O:1][CH2:2][CH2:3]P1S
product: O=CC(O)(N[OH:1])P(S)[CH:3]=[CH2:2]
bonds: broken O1-C2, C3-H4; formed O1-H4
barrier: 345 ± 3 kJ/mol
reaction energy: 54 ± 3 kJ/mol

reactant: CC(=O)C[C:1](=O)[NH2+:2][C:3](C)(C)[CH3:4]
product: CC(=O)C[C:1](=O)[C:3](C)(C)[NH2+:2][CH3:4]
bonds: broken C1-N2, C3-C4; formed C1-C3, N2-C4
barrier: 457 ± 9 kJ/mol
reaction energy: -1 ± 3 kJ/mol